Isomers, calculated energies in eV (electronic energies, gas phase; best shapes found; machine-learned potential)

O=C1CC=C(C2CC2)O1  0.00
OC1=CC2CCC=C2O1  0.40 ± 0.02
Oc1ccc(C2CC2)o1  0.51 ± 0.02
C=C/C=C1\CC=C(O)O1  0.63 ± 0.02
O=C=C/C=C(\O)C1CC1  1.18 ± 0.02
O[C@H]1C=CC2(O1)[C@H]1C[C@@H]12  1.98 ± 0.02

---

COCc1ccc(P(C)C)o1  0.00
CP(C)C1C=CC2(COC2)O1  0.89 ± 0.03
COC[C@H]1C=C[C@]2(CP2C)O1  1.10 ± 0.03